Easiest reactions found, calculated (electronic energies, gas phase; reactants and products apart; closed-shell steps only)

Cl[C@]12CS[C@H]1O2.N=C(Cl)C=C=O
1. O=C1/C=C(/Cl)N[C@H]2O[C@@]2(Cl)CS1; Ea = 1.46 ± 0.04 eV, ΔE -1.46 ± 0.04 eV
2. N=C(Cl)[C@H]1C(=O)SC[C@]2(Cl)O[C@H]12; Ea = 2.18 ± 0.04 eV, ΔE -2.11 ± 0.04 eV

CC(=C=O)PO.CC(O)/C=C/S
1. C[C@@H](O)[C@@H](C=S)C(=O)[C@H](C)PO; Ea = 0.95 ± 0.04 eV, ΔE -1.09 ± 0.04 eV
2. CC(=C=O)P(O)[C@H](CS)[C@@H](C)O; Ea = 1.53 ± 0.04 eV, ΔE -1.25 ± 0.04 eV
3. C/C(=P\O)C(=O)[C@H](S)C[C@@H](C)O; Ea = 1.57 ± 0.04 eV, ΔE -1.44 ± 0.04 eV
4. C/C(O)=C/[C@H](S)C(=O)[C@H](C)PO; Ea = 1.73 ± 0.04 eV, ΔE -1.26 ± 0.04 eV
5. C[C@H](O)[C@@H](C=S)[C@](C)(C=O)PO; Ea = 1.77 ± 0.09 eV, ΔE -0.90 ± 0.04 eV
6. CC(=C=O)PO[C@H](S)C[C@@H](C)O; Ea = 1.86 ± 0.04 eV, ΔE -0.85 ± 0.04 eV
7. C[C@H](O)[C@H](C=S)[C@@](C)(C=O)PO; Ea = 2.12 ± 0.09 eV, ΔE -0.71 ± 0.04 eV

CCC/C(=C/CO)SC
1. C.CCCC(=S)/C=C/O; Ea = 2.87 ± 0.03 eV, ΔE 0.28 ± 0.03 eV
2. CCC[C@H](SC)[C@H]1CO1; Ea = 3.25 ± 0.03 eV, ΔE 0.51 ± 0.03 eV
3. C=C=C(CCC)SC.O; Ea = 3.41 ± 0.03 eV, ΔE 0.94 ± 0.03 eV
4. C=C/C(=C/CC)SC.O; Ea = 3.49 ± 0.03 eV, ΔE 0.38 ± 0.03 eV
5. CCCC(=S)C(C)CO; Ea = 3.61 ± 0.09 eV, ΔE -0.20 ± 0.03 eV

C=C(C)N1SC1C
1. C=C(C)/[N+]([S-])=C/C; Ea = 1.18 ± 0.02 eV, ΔE -0.10 ± 0.02 eV
2. CC1=NC(C)SC1; Ea = 1.42 ± 0.09 eV, ΔE -1.62 ± 0.02 eV
3. C=CSN=C(C)C; Ea = 1.82 ± 0.02 eV, ΔE -0.51 ± 0.02 eV
4. CC(=S)N=C(C)C; Ea = 1.82 ± 0.09 eV, ΔE -1.17 ± 0.02 eV
5. C=C(C)/N=C(/C)S; Ea = 1.94 ± 0.09 eV, ΔE -0.92 ± 0.02 eV

CN=C=C(N)C(C)O
1. C/N=C\[C@]1(N)O[C@@H]1C; Ea = 2.04 ± 0.02 eV, ΔE 0.02 ± 0.02 eV
2. CC=O.CN=C=CN; Ea = 2.84 ± 0.02 eV, ΔE 0.77 ± 0.02 eV
3. C.CN=C=C(N)C=O; Ea = 3.74 ± 0.03 eV, ΔE 0.21 ± 0.02 eV
4. CCO.CN=C=C=N; Ea = 5.41 ± 0.02 eV, ΔE 1.79 ± 0.02 eV

CC(C(=O)[O-])C(=O)O
1. C/C(C(=O)O)=C(\[O-])O; Ea = 1.77 ± 0.02 eV, ΔE 0.10 ± 0.02 eV
2. C/C(C(=O)O)=C(/[O-])O; Ea = 1.83 ± 0.02 eV, ΔE -0.14 ± 0.01 eV
3. CC(O[C-]=O)C(=O)O; Ea = 2.77 ± 0.02 eV, ΔE 2.24 ± 0.01 eV